[R]COCOC (loss of formaldehyde): computed barriers against R (electronic energies, gas phase; products apart; closed-shell steps only; lowest routes found)

R = carboxymethyl: COCOCCC(=O)O → C=O.COCCC(=O)O

| R | barrier (kJ/mol) | reaction energy (kJ/mol) |
|---|---|---|
| trifluoromethoxy | 253 ± 3 | 68 ± 3 |
| dihydroxyboryl | 287 ± 2 | 60 ± 2 |
| dimethylphosphino | 302 ± 2 | 67 ± 2 |
| mercapto | 304 ± 2 | 71 ± 2 |
| carbamoyl | 307 ± 2 | 60 ± 2 |
| cyclopropyl | 313 ± 1 | 72 ± 1 |
| carboxymethyl | 320 ± 2 | 61 ± 2 |
| ethyl | 320 ± 1 | 67 ± 1 |
| chloromethyl | 320 ± 2 | 71 ± 2 |
| ethynyl | 320 ± 1 | 71 ± 1 |
| carboxy | 325 ± 1 | 61 ± 1 |
| methyl | 325 ± 1 | 71 ± 1 |
| 2-hydroxyethyl | 326 ± 1 | 68 ± 1 |
| H | 330 ± 1 | 72 ± 1 |
| cyanomethyl | 341 ± 2 | 72 ± 2 |